Computed reactions, easiest found (gas phase, no zero-point energy; from a machine-learned potential, ±2 kJ/mol)

Reactant: CC1(CS)C=C1S
Product: C/C(=C/[C]S)CS
Reaction energy: 35 kJ/mol
Barrier: 113 kJ/mol

Reactant: CC1(CS)C=C1S
Product: CC(C=C=S)CS
Reaction energy: -113 kJ/mol
Barrier: 214 kJ/mol